Calculated barriers for different R in [R]C#C with ethanol (addition) (electronic energies, gas phase; relative to separate molecules; lowest routes found; ±0.5 kcal/mol)

R = chloromethyl: C#CCCl.CCO → CCO/C=C/CCl

barrier, kcal/mol
C#CC(=O)O.CCO → CCO/C=C/C(=O)O: 39
C#CCC.CCO → CC/C=C/OCC: 52
C#CCC#C.CCO → C#CC/C=C/OCC: 47
C#CCCl.CCO → CCO/C=C/CCl: 47
C#C.CCO → C=COCC: 47